Computed reactions, easiest found (gas phase, no zero-point energy; closed-shell steps only; ±2 kJ/mol)

**CN1CCOCN1**

| product | barrier (kJ/mol) | reaction energy (kJ/mol) |
|---|---|---|
| C=NN(C)CCO | 270 | 24 |
| C=NCCOCN | 322 | -23 |
| C=CN(C)NCO | 362 | 39 |